Partners for C/C=C/c1ccc(Cl)cc1: lowest calculated barriers found (gas phase, no zero-point energy; relative to separate molecules; closed-shell steps only; ±4 kJ/mol)

| partner | products | barrier (kJ/mol) | reaction energy (kJ/mol) |
|---|---|---|---|
| methanethiol | CCC(SC)c1ccc(Cl)cc1 | 178 | -89 |
| hydroxylamine | CC(Cc1ccc(Cl)cc1)ON | 214 | -66 |
| hydrogen fluoride | CC(F)Cc1ccc(Cl)cc1 | 194 | -54 |
| phosphaethene | C/C=C/C1=C[C@@H]2CP[C@H]1C=C2Cl | 69 | -43 |
| isoprene | CC1=CC[C@@H](c2ccc(Cl)cc2)[C@H](C)C1 | 92 | -174 |